Dissociation: 6 computed examples (gas phase, electronic energies; products apart, ions in contact)

barrier, reaction energy in kJ/mol
- COc1ccc(CC(C)(O)[OH2+])cc1 → COc1ccc(CC(C)=[OH+])cc1.O: 5 ± 2, -6 ± 2
- COC(=O)CC(C)(O)[OH2+] → COC(=O)CC(C)=[OH+].O: 7 ± 2, -24 ± 2
- CC(O)([OH2+])CCl → CC(=[OH+])CCl.O: 8 ± 2, -27 ± 2
- CC(=O)O[CH]([N+]#N)[Al-]([Cl])([Cl])[Cl] → CC(=O)/[O+]=[CH]\[Al-]([Cl])([Cl])[Cl].N#N: 10 ± 3, -43 ± 3
- COCC(C)(O)[OH2+] → COCC(C)=[OH+].O: 10 ± 1, -32 ± 1
- COSC(N)(N)Cl → COSC(N)=[NH2+].[Cl-]: 30 ± 2, -38 ± 2